Loss of bromomethane, calculated barrier (gas phase, electronic energies; relative to separate molecules; closed-shell steps only; ±0.7 kcal/mol)

barrier in kcal/mol
- C=CN(C)CBr → C=CN=C.CBr: 80.4
- CO[C@@H](Br)[C@H](C)C(=O)F → CBr.CC(C=O)C(=O)F: 71.3
- CO[C@@]1(Br)CNC[C@@H]1N → CBr.NC1CNCC1=O: 62.9
- C[C@@H]1C=N[C@H]1Cl.OC(=S)CBr → CBr.C[C@@H]1C=N[C@H]1Cl.O=C=S: 43.0